Isomers by computed energy, kcal/mol (electronic energies, gas phase; best shapes found)

| isomer | energy |
|---|---|
| COC(C)C(N)=S | 0 |
| COC(C)C(=N)S | 12 ± 1 |
| CO/C(C)=C(/N)S | 20 ± 1 |

---

| isomer | energy |
|---|---|
| C=CC(BC)=C=O | 0 |
| C=C/C=[B-](/C)C#[O+] | 3 ± 1 |
| CBC1=CCC1=O | 14 ± 1 |
| C=CC1BCC1=O | 23 ± 1 |
| C=C/C(=B/C)C=O | 24 ± 1 |
| C[B+]/C([C-]=O)=C\C | 57 ± 2 |

---

| isomer | energy |
|---|---|
| N=CC1=C(O)CCOC1N | 0 |
| N=COCCC(=O)/C=C\N | 3 ± 1 |
| N=C[C@H]1C(=O)CCO[C@H]1N | 6 ± 1 |
| N=C/C=C(\O)CCOC=N | 16 ± 1 |
| N=CC(C=N)C(=O)CCO | 18 ± 1 |
| CCOC(N)C(=C=O)C=N | 25 ± 1 |
| N=C[C@@H]1[C@@H]2N[C@@]1(O)CCO2 | 27 ± 1 |

---

| isomer | energy |
|---|---|
| COC1(C)SCC1=O | 0 |
| COC1(C)OCC1=S | 22 ± 1 |
| CO[C@]1(C)O[C@]12CS2 | 29 ± 1 |
| COC(C)(O)C1=CS1 | 43 ± 1 |

---

| isomer | energy |
|---|---|
| C=CC(=O)C(P)OC | 0 |
| C=C[C@]1(O)P[C@@H]1OC | 11 ± 1 |
| C=C=C(O)C(P)OC | 25 ± 1 |

---

| isomer | energy |
|---|---|
| C/C=C1/C(C(=O)F)=CC1C | 0 |
| CC=C=C(/C=C/C)C(=O)F | 4 ± 1 |
| CC=C=C(/C=C\C)C(=O)F | 6 ± 1 |
| CCC1=C(C(=O)F)[C@H]2C[C@@H]12 | 15 ± 1 |